Addition, calculated (gas phase, electronic energies; relative to separate molecules; closed-shell steps only; machine-learned potential, ±0.7 kcal/mol)

(reaction energy, barrier; kcal/mol)
O=CO.OCCc1ccc[nH]1 → O=C(O)[C@@H]1C=C[C@@H](CCO)N1: 1.2, 52.2
CC(C)c1ccc[nH]1.S → CC(C)C1=CCC(S)N1: 1.4, 41.5
Fc1ccc[nH]1.c1ccncc1 → FC1=C[C@@H]([C@@H]2C=CC=NC2)C=N1: 21.1, 61.7
FC(F)c1ccc[nH]1.c1cc[nH]c1 → FC(F)(c1ccc[nH]1)C1C=CCN1: -2.1, 65.5
BO.C#Cc1ccc[nH]1 → BO[C@@H]1C=CN[C@H]1C#C: 15.7, 58.2
[SiH4].c1ccc(Oc2ccc[nH]2)cc1 → [SiH3]C1(Oc2ccc[nH]2)C=CCC=C1: 10.8, 50.5
BO.N#CCc1ccc[nH]1 → N#CC[C@@H]1C=C[C@@H](BO)N1: -7.4, 37.4
C#Cc1ccc[nH]1.C#N → C#CC1=NC=CC1C=N: 10.1, 49.5
F.OCCc1ccc[nH]1 → OCCC1(F)CC=CN1: 5.1, 27.2
CC(=O)O.CN(C)c1ccc[nH]1 → CC(=O)OC1CC=C(N(C)C)N1: 0.3, 30.0